[R]c1ccc(O)[nH]1 ([1,5] hydrogen shift): calculated barriers against R (electronic energies, gas phase; lowest routes found; ±0.6 kcal/mol)

R = trimethylsilyl: C[Si](C)(C)c1ccc(O)[nH]1 → C[Si](C)(C)C1C=CC(O)=N1

barrier, kcal/mol
CCc1ccc(O)[nH]1 → CCC1C=CC(O)=N1: 46.4
Oc1ccc[nH]1 → OC1=NCC=C1: 44.2
NCc1ccc(O)[nH]1 → NCC1C=CC(O)=N1: 49.9
C[Si](C)(C)c1ccc(O)[nH]1 → C[Si](C)(C)C1C=CC(O)=N1: 43.8
N#CCc1ccc(O)[nH]1 → N#CCC1C=CC(O)=N1: 45.7